Computed activation energies (electronic energies, gas phase; closed-shell steps only; from a machine-learned potential, ±3 kJ/mol)

CN/C(N)=N\C(=O)OO

| product | barrier (kJ/mol) | kind |
|---|---|---|
| C[NH2+]C(=N)/N=C(\[O-])OO | 214 | [1,3] hydrogen shift |